Calculated reactions, lowest barriers found (electronic energies, gas phase; reactants and products apart; machine-learned potential)

C/C(=[NH+]\CN)P(C)C

| product | barrier (kcal/mol) | reaction energy (kcal/mol) | kind |
|---|---|---|---|
| C=C(NC[NH3+])P(C)C | 30.3 ± 0.6 | +13.4 ± 0.6 | [1,5] hydrogen shift |
| CP(C)C1(C)NC[NH2+]1 | 34.2 ± 0.6 | +25.3 ± 0.6 | ring closure (ring of 4) |
| CNC/[NH+]=C/P(C)C | 95.9 ± 0.6 | +13.0 ± 0.6 |  |

CB(C)CCO.CSC(=O)C=O

| product | barrier (kcal/mol) | reaction energy (kcal/mol) | kind |
|---|---|---|---|
| CSC(=O)C(O)OCCB(C)C | 32.5 ± 0.8 | -12.7 ± 0.8 | addition |
| CB(C)CCOC=O.CSC=O | 59.4 ± 0.8 | -13.9 ± 0.8 |  |
| CC(=O)C=O.CSB(C)CCO | 60.8 ± 0.8 | -14.8 ± 0.8 |  |

CO[C@]12C[SiH2][C@H]1C2=S

| product | barrier (kcal/mol) | reaction energy (kcal/mol) | kind |
|---|---|---|---|
| COC1=C[SiH2]CC1=S | 49.8 ± 0.6 | -40.3 ± 0.6 |  |

CC(C)(C)C1=C2SCC2C1=O

| product | barrier (kcal/mol) | reaction energy (kcal/mol) | kind |
|---|---|---|---|
| CC(C)(C)C(=C=O)C1=CCS1 | 14.2 ± 0.8 | -17.6 ± 0.8 | ring opening |
| C=CC(=O)C(=C=S)C(C)(C)C | 27.1 ± 0.8 | -23.2 ± 0.8 |  |
| C=CC(=S)C(=C=O)C(C)(C)C | 27.6 ± 2.1 | -23.4 ± 0.8 |  |